Calculated barriers (electronic energies, gas phase; relative to separate molecules)

Start: C=C1C=CC(C)(N)O1

| product | barrier (kJ/mol) | kind |
|---|---|---|
| C=C(O)/C=C\C(C)=N | 167 ± 2 |  |
| C=C([O-])/C=C\C(C)=[NH2+] | 195 ± 2 | ring opening |
| CC(=N)/C=C\C(C)=O | 288 ± 2 |  |
| C=C1C[C@@H]2N[C@]2(C)O1 | 346 ± 2 |  |


Start: N#Cc1ccco1.O=NSCO

| product | barrier (kJ/mol) | kind |
|---|---|---|
| N=C(OCSN=O)c1ccco1 | 226 ± 4 | addition |
| N#C[C@@H]1OC=C[C@H]1OCSN=O | 240 ± 4 | addition |
| N#CC1=CC[C@@H]([C@H](O)SN=O)O1 | 394 ± 4 | addition |


Start: C=C(Br)C1=CN1C

| product | barrier (kJ/mol) | kind |
|---|---|---|
| C/N=C\C1=C(Br)C1 | 82 ± 2 |  |
| C=NC=C=C(C)Br | 95 ± 3 |  |
| C=C(Br)C=C=NC | 129 ± 9 |  |


Start: NNC(F)=C=CON

| product | barrier (kJ/mol) | kind |
|---|---|---|
| F.NN=C=C=CON | 145 ± 2 | loss of hydrogen fluoride |
| N/N=C(F)/C=C\ON | 188 ± 2 | [1,3] hydrogen shift |
| C#CC(F)NN.N=O | 239 ± 2 |  |